Lowest calculated barriers found (electronic energies, gas phase; reactants and products apart; closed-shell steps only; machine-learned potential, ±0.03 eV)

# N#C/C=C/B(O)O

| product | barrier (eV) | reaction energy (eV) | kind |
|---|---|---|---|
| [C-]#[N+]/C=C/B(O)O | 2.56 | 0.94 | [1,2] shift of a group |
| C=CC#N.O=BO | 3.09 | 1.23 |  |
| N=C=CC1OB1O | 3.84 | 2.56 |  |
| N=C=C=CB(O)O | 4.81 | 1.62 |  |
| N=C1C=C1B(O)O | 4.93 | 2.07 |  |

# CCCC12[BH2-][SH+]C(C1)C(C)O2

| product | barrier (eV) | reaction energy (eV) | kind |
|---|---|---|---|
| CCC[C@H]1BO[C@H](C)[C@H](S)C1 | 2.71 | -1.78 |  |
| CCC[C@]1(C)[BH2-][S+]=C[C@H](C)O1 | 2.98 | 0.55 |  |

# C=CO/C(=C/CC)C[SiH3]

| product | barrier (eV) | reaction energy (eV) | kind |
|---|---|---|---|
| CC=O.CCC=C=C[SiH3] | 2.48 | 0.73 | loss of acetaldehyde |
| CC=O.CCC#CC[SiH3] | 2.52 | 0.75 | loss of acetaldehyde |
| CC[C@H]1/C(=C/[SiH3])O[C@H]1C | 2.65 | -0.27 |  |
| CC/C=C1\C[SiH2]C(C)O1 | 2.81 | -0.80 |  |
| C/C=C/[C@]1(C[SiH3])O[C@@H]1C | 2.82 | 0.03 |  |
| C=COC(=C)/C=C\C.[SiH4] | 2.85 | 1.31 |  |

# CP1SC1C#N.OC[SiH2]O

| product | barrier (eV) | reaction energy (eV) | kind |
|---|---|---|---|
| CP1S[C@H]1/C=N/[Si@@H](O)CO | 1.72 | -1.32 | addition |
| CP1SC1C(=N)O[SiH2]CO | 2.07 | -0.54 | addition |
| CP1SC1C(=N)OC[SiH2]O | 2.14 | -0.71 | addition |
| C.N#CC1SP1OC[SiH2]O | 2.55 | -0.58 |  |

# CCCC(=N)CN

| product | barrier (eV) | reaction energy (eV) | kind |
|---|---|---|---|
| C=C.C=C(N)CN | 2.47 | 1.15 | loss of ethylene |
| CCCC1(N)CN1 | 3.07 | 0.59 |  |
| CC/C=C(\N)CN | 3.16 | 0.01 | [1,3] hydrogen shift |
| CCCC#N.CN | 4.30 | 0.24 | loss of methylamine |

# Oc1cc(F)ccn1

| product | barrier (eV) | reaction energy (eV) | kind |
|---|---|---|---|
| O=c1cc(F)cc[nH]1 | 1.63 | 0.01 | hydrogen shift |
| O=C1CC(F)=CC=N1 | 3.23 | 1.04 | [1,3] hydrogen shift |
| OC1=NC=C=C(F)C1 | 4.93 | 3.12 |  |